Computed activation energies (gas phase, electronic energies; relative to separate molecules)

C1CN1.C=[O+][O-]

| product | barrier (eV) | kind |
|---|---|---|
| OOCN1CC1 | -0.19 ± 0.02 | addition |
| C=O.[O-][NH+]1CC1 | 0.59 ± 0.02 | substitution at oxygen |
| C=O.OC1CN1 | 0.93 ± 0.02 |  |

---

C=[O+][O-].FC(F)(F)c1ccc(C2CN2)cc1

| product | barrier (eV) | kind |
|---|---|---|
| FC(F)(F)C1=CC=C([C@@H]2CN2)[C@H]2OOC[C@@H]12 | 0.31 ± 0.05 | [3+2] cycloaddition |
| FC(F)(F)C1=C[C@@H]2COO[C@]2([C@H]2CN2)C=C1 | 0.34 ± 0.05 | [3+2] cycloaddition |
| FC(F)(F)C1=CC=C([C@@H]2CN2)[C@@H]2OOC[C@H]12 | 0.40 ± 0.05 | [3+2] cycloaddition |
| FC(F)(F)C1=C[C@@H]2OOC[C@]2([C@@H]2CN2)C=C1 | 0.45 ± 0.05 | [3+2] cycloaddition |
| FC(F)(F)C1=C[C@@H]2COO[C@]2([C@@H]2CN2)C=C1 | 0.46 ± 0.05 | [3+2] cycloaddition |

---

C=[O+][O-].Clc1ccc(C2CN2)cc1

| product | barrier (eV) | kind |
|---|---|---|
| ClC1=CC=C([C@@H]2CN2)[C@@H]2OOC[C@H]12 | 0.24 ± 0.04 | [3+2] cycloaddition |
| ClC1=C[C@@H]2COO[C@]2([C@@H]2CN2)C=C1 | 0.29 ± 0.04 | [3+2] cycloaddition |
| ClC1=CC=C([C@@H]2CN2)[C@H]2OOC[C@@H]12 | 0.30 ± 0.04 | cycloaddition |
| ClC1=C[C@@H]2COO[C@]2([C@H]2CN2)C=C1 | 0.38 ± 0.04 | [3+2] cycloaddition |
| Cl[C@@]12C=CC([C@@H]3CN3)=C[C@@H]1OOC2 | 0.53 ± 0.04 | [3+2] cycloaddition |
| OOCC1(c2ccc(Cl)cc2)CN1 | 0.81 ± 0.04 | addition |
| C=O.Clc1ccc(C2NCO2)cc1 | 0.89 ± 0.04 |  |
| C=N.C=O.O=Cc1ccc(Cl)cc1 | 1.95 ± 0.10 | loss of formaldehyde |

---

C1CC1C1CN1.C=[O+][O-]

| product | barrier (eV) | kind |
|---|---|---|
| C=O.[O-][NH+]1CC1C1CC1 | 0.65 ± 0.03 | substitution at oxygen |
| OOC[C@@H]1N[C@@H]1C1CC1 | 0.86 ± 0.03 | addition |
| OOCC1(C2CC2)CN1 | 0.99 ± 0.03 | addition |
| C=N.C=O.O=CC1CC1 | 1.85 ± 0.09 | loss of formaldehyde |
| C=O.C=O.N=CC1CC1 | 1.97 ± 0.09 | loss of formaldehyde |

---

O=CO.OB(O)C1CN1

| product | barrier (eV) | kind |
|---|---|---|
| OB(O)C1CN1C(O)O | 1.75 ± 0.03 | addition |
| O.O=COB(O)C1CN1 | 2.31 ± 0.03 |  |

---

CC(C)C1CN1.O=CO

| product | barrier (eV) | kind |
|---|---|---|
| CC(C)C1CN1C(O)O | 1.46 ± 0.03 | addition |
| CC(C)CCNC(=O)O | 2.78 ± 0.09 |  |
| CC(C)[C@@H]1N[C@H]1C(O)O | 3.60 ± 0.03 | addition |

---

O=C(O)C1CN1.O=CO

| product | barrier (eV) | kind |
|---|---|---|
| O=C(OC(O)O)C1CN1 | 0.58 ± 0.03 | addition |
| O=COC(O)(O)C1CN1 | 0.72 ± 0.03 | addition |
| O=C(O)C1CN1C(O)O | 1.74 ± 0.03 | addition |

---

FC(F)(F)C1CN1.O=CO

| product | barrier (eV) | kind |
|---|---|---|
| OC(O)N1CC1C(F)(F)F | 1.77 ± 0.03 | addition |
| O.O=CN1CC1C(F)(F)F | 1.95 ± 0.03 |  |
| FC(F)(F)C1CN1.O.[C-]#[O+] | 2.15 ± 0.03 | loss of water |
| O.O=CC1(C(F)(F)F)CN1 | 3.33 ± 0.03 |  |
| OC(O)[C@@H]1N[C@H]1C(F)(F)F | 3.46 ± 0.03 | addition |